Calculated reactions, lowest barriers found (electronic energies, gas phase; reactants and products apart; closed-shell steps only; machine-learned potential)

product, barrier, reaction energy (kJ/mol)

N#Cc1ccc([C@@H]2C[C@@H]2O)cc1
CC(C=O)c1ccc(C#N)cc1	299 ± 4	-78 ± 4

NC1=C(Cl)OCC1=S
N/C(C(=O)Cl)=C1/CS1	118 ± 2	24 ± 2  ([1,5] shift of a group)
Nc1c(S)coc1Cl	250 ± 2	3 ± 2  ([1,3] hydrogen shift)

CSCCN
C=CSC.N	269 ± 1	55 ± 1  (loss of ammonia)
C=CN.CS	316 ± 8	79 ± 1  (loss of methanethiol)
CNCCS	325 ± 2	23 ± 1
C=N.CSC	327 ± 8	95 ± 2
CC=N.CS	334 ± 2	66 ± 2  (loss of methanethiol)
C.NC1CS1	340 ± 2	56 ± 1  (loss of methane)
C1CN1.CS	356 ± 2	150 ± 1  (loss of methanethiol)
CS/C=C\N.[H][H]	422 ± 2	119 ± 1  (loss of hydrogen)
CSCC=N.[H][H]	451 ± 2	123 ± 1  (loss of hydrogen)

CC1=CC[C@@H](N)[C@H]1N=O
CC1=CCC(N)/C1=N/O	266 ± 3	-79 ± 3  ([1,3] hydrogen shift)
C=C[C@@H](C)[C@@H](C=N)N=O	306 ± 3	81 ± 3
C/C=C(/C)C(C=N)N=O	418 ± 3	72 ± 3

O=N/C(Cl)=C\O.O[C@@]12CS[C@@H]1S2
O=C/C(Cl)=N\O.O=C1CSC1S	89 ± 4	-109 ± 4
O/N=C(/Cl)[C@@H](O)[C@]12SC[C@@]1(O)S2	149 ± 4	-138 ± 4  (addition)

CC#CC/C([O-])=C/C(C)=O
CC(=O)C1C(=O)C[C-]=C1C	136 ± 2	74 ± 2  (ring closure (ring of 5))

BOC1C=CC1
BO/C=C/C=C	123 ± 2	-50 ± 2  (ring opening)
B1O[C@@H]2CC[C@H]12	158 ± 2	-42 ± 2
B1O[C@H]2C[C@@H]1C2	169 ± 2	-76 ± 2
B=O.C1=CCC1	172 ± 2	-26 ± 2
C=CC1[BH2-][O+]=C1	219 ± 2	75 ± 2  ([2,6] sigmatropic shift)
BO[C@@H]1[C@@H]2C[C@@H]21	347 ± 2	74 ± 2
BO.C1=CC=C1	363 ± 2	213 ± 2